Calculated relative energies of isomers, kcal/mol (gas phase, no zero-point energy; best shapes found; ±0.7 kcal/mol)

isomer,energy
CCNP(C)C(C)(Cl)CC,0
CCC(C)(Cl)P(C)CCN,6
CCC(C)=P(C)(Cl)CCN,13